Ring closure (ring of 4): 12 computed examples (electronic energies, gas phase; closed-shell steps only; ±0.6 kcal/mol)

(barrier; kcal/mol)
N=CC(=C=O)CN | NCC1=CNC1=O | 21
C=CC(N)(F)/C(=C/Cl)N=C | C=C[C@@](N)(F)C1=NC[C@H]1Cl | 49
N#[N+]c1cccc([N+](=O)[O-])c1 | [N-]=[N+]=C1C=CC=C2C1O[N+]2=O | 54
C=C/C(C=N)=C(/C)F | CC1(F)CC=C1C=N | 50
C=C(CCC)C(C)=O | CCCC1=C(C)OC1 | 56
C=CC(=S)C(C)(C)C | CC(C)(C)C1=CCS1 | 29
C=C(N)C(N)=S | NC1=C(N)SC1 | 42
C=C(C)C(=S)S | CC1=C(S)SC1 | 33
CC(C)C(=O)C=C=O | CC(C)C1=CC(=O)O1 | 17
C=C(CC)/C(Cl)=C(\O)CC | CCC1=C(Cl)C(O)(CC)C1 | 51
CCC(=N)/C(=C\F)OC | CCC1=C(OC)C(F)N1 | 50
C=C/N=C(/NCO)SCCC | CCCSC1(NCO)CC=N1 | 45